Isomers by computed energy, kJ/mol (gas phase, no zero-point energy; best shapes found; from a machine-learned potential)

isomer,energy
C=N/C=N\C(C)=C(/C)F,0
C=N[C@H]1N=C(C)[C@@]1(C)F,13 ± 3
C=N[C@H]1NC(=C)[C@@]1(C)F,32 ± 3

---

isomer,energy
C#C/C(C=S)=C\C,0
C=C=C(C=C)C=S,6 ± 2
C#C/C(C=C)=C/S,12 ± 2
C#C/C(C=S)=C/C,12 ± 2
C#CC1(C=S)CC1,46 ± 2

---

isomer,energy
C[C@@H]1[C@@H]2C=C(C3CC3)C=C[C@H]12,0
C=C[C@@H]1C=C[C@@H](C2CC2)C=C1,12 ± 2
C=CC1=C[C@H]2[C@@H](C1)[C@@H]2C1CC1,32 ± 2

---

isomer,energy
C[C@@H](O)[C@](Cl)(Br)C=O,0
C=C[C@@](O)(Br)[C@H](O)Cl,23 ± 2
CC(O)/C(Br)=C(\O)Cl,28 ± 2
C[C@H]1O[C@]1(Br)[C@H](O)Cl,64 ± 2

---

isomer,energy
F[C@@H]1C=C[C@@H](c2ccncc2)C=C1,0
F[C@H]1[C@H]2C=C(c3ccncc3)C[C@@H]12,42 ± 4
FC1=C[C@H]2[C@@H](C=C1)[C@]21C=CN=CC1,129 ± 4

---

isomer,energy
OC1=C(O)N=CCC1,0
C=C1OCCN=C1O,14 ± 2
C=C/N=C(/O)C(=C)O,59 ± 2
O[C@]12CC=N[C@@]1(O)C2,82 ± 2